Partners for COC(=O)OCC(F)F: lowest calculated barriers found (electronic energies, gas phase; relative to the pair in contact; products in contact; from a machine-learned potential, ±0.8 kcal/mol)

| partner | products | barrier (kcal/mol) | reaction energy (kcal/mol) |
|---|---|---|---|
| acetaldehyde enolate | C=COC.O=C([O-])OCC(F)F | 10.5 | -25.9 |
| chloride | COC(=O)OCC(F)Cl.[F-] | 41.3 | 26.9 |
| methoxide | CO.COC(=O)O[CH-]C(F)F | 1.7 | -0.7 |
| cyanomethanide | COC([O-])(CC#N)OCC(F)F | 6.2 | -16.4 |
| cyanide | COC([O-])(C#N)OCC(F)F | 10.6 | 3.4 |